Computed reactions, easiest found (electronic energies, gas phase; reactants and products apart; closed-shell steps only; machine-learned potential)

reactant: CONC(C)OC
product: C/C=N/OC.CO
barrier: 229 ± 2 kJ/mol
reaction energy: 28 ± 2 kJ/mol

reactant: CONC(C)OC
product: CO.COC(C)=N
barrier: 256 ± 2 kJ/mol
reaction energy: -138 ± 2 kJ/mol

reactant: CONC(C)OC
product: C=CNOC.CO
barrier: 315 ± 2 kJ/mol
reaction energy: 93 ± 2 kJ/mol

---

reactant: CC1(C)CCC(O)C1=O
product: C=CC(C)(C)C(=O)CO
barrier: 330 ± 2 kJ/mol
reaction energy: 84 ± 2 kJ/mol

reactant: CC1(C)CCC(O)C1=O
product: CCC(C)(C)C(=O)C=O
barrier: 391 ± 2 kJ/mol
reaction energy: 59 ± 2 kJ/mol

reactant: CC1(C)CCC(O)C1=O
product: CC1(C)CC(O)CC1=O
barrier: 413 ± 2 kJ/mol
reaction energy: 0 ± 2 kJ/mol

---

reactant: CC#CC#CCC(=O)S
product: CC#CC#CCC(O)=S
barrier: 141 ± 3 kJ/mol
reaction energy: 14 ± 3 kJ/mol

reactant: CC#CC#CCC(=O)S
product: C=C=CC#CC.O=C=S
barrier: 168 ± 3 kJ/mol
reaction energy: -11 ± 3 kJ/mol

reactant: CC#CC#CCC(=O)S
product: CC#CC#C/C=C(/O)S
barrier: 264 ± 3 kJ/mol
reaction energy: 49 ± 3 kJ/mol

reactant: CC#CC#CCC(=O)S
product: CC#Cc1ccc(S)o1
barrier: 296 ± 3 kJ/mol
reaction energy: -74 ± 3 kJ/mol

reactant: CC#CC#CCC(=O)S
product: CC1=C=C=CCC(=O)S1
barrier: 308 ± 3 kJ/mol
reaction energy: 36 ± 3 kJ/mol

reactant: CC#CC#CCC(=O)S
product: C=C=C=C=CCC(=O)S
barrier: 349 ± 3 kJ/mol
reaction energy: 45 ± 3 kJ/mol

---

reactant: O=C/N=C\CCl.SC#CC#CBr
product: O=CNC(CCl)C(=C=S)C#CBr
barrier: 22 ± 4 kJ/mol
reaction energy: -187 ± 4 kJ/mol

reactant: O=C/N=C\CCl.SC#CC#CBr
product: OC(/N=C\CCl)C(=C=S)C#CBr
barrier: 35 ± 4 kJ/mol
reaction energy: -82 ± 4 kJ/mol

reactant: O=C/N=C\CCl.SC#CC#CBr
product: SC1=C(C#CBr)C(CCl)N=CO1
barrier: 86 ± 4 kJ/mol
reaction energy: -198 ± 4 kJ/mol

reactant: O=C/N=C\CCl.SC#CC#CBr
product: O=CN1C(S)=C=C=C(Br)C1CCl
barrier: 114 ± 4 kJ/mol
reaction energy: -59 ± 4 kJ/mol

reactant: O=C/N=C\CCl.SC#CC#CBr
product: SC1=C=C=C(Br)C(/N=C\CCl)O1
barrier: 169 ± 4 kJ/mol
reaction energy: 59 ± 4 kJ/mol

---

reactant: C/N=C1/C=COO1.CON=C1C=C1
product: C/N=C1\OC2(C=C2)N(OC)C1C=O
barrier: 47 ± 9 kJ/mol
reaction energy: -325 ± 4 kJ/mol

reactant: C/N=C1/C=COO1.CON=C1C=C1
product: C/N=C1/CC(C2=CC/2=N\OC)OO1
barrier: 273 ± 4 kJ/mol
reaction energy: -83 ± 4 kJ/mol

---

reactant: C[C@@H](N)C#C[C@@H](N)F
product: CC(N)C#CC=N.F
barrier: 176 ± 2 kJ/mol
reaction energy: 51 ± 2 kJ/mol

reactant: C[C@@H](N)C#C[C@@H](N)F
product: CC(N)C(F)=C=CN
barrier: 194 ± 2 kJ/mol
reaction energy: 10 ± 2 kJ/mol

reactant: C[C@@H](N)C#C[C@@H](N)F
product: C[C@@H](N)C1=[C-][C@H](F)[NH2+]1
barrier: 244 ± 2 kJ/mol
reaction energy: 228 ± 2 kJ/mol

reactant: C[C@@H](N)C#C[C@@H](N)F
product: C[C@@H]1[C-]=C([C@@H](N)F)[NH2+]1
barrier: 245 ± 2 kJ/mol
reaction energy: 215 ± 2 kJ/mol

reactant: C[C@@H](N)C#C[C@@H](N)F
product: CC(N)=C=[C-]C([NH3+])F
barrier: 266 ± 2 kJ/mol
reaction energy: 244 ± 2 kJ/mol

reactant: C[C@@H](N)C#C[C@@H](N)F
product: C#CC(N)F.CC=N
barrier: 301 ± 2 kJ/mol
reaction energy: 90 ± 2 kJ/mol

reactant: C[C@@H](N)C#C[C@@H](N)F
product: C=CC#CC(N)F.N
barrier: 320 ± 2 kJ/mol
reaction energy: 62 ± 2 kJ/mol

reactant: C[C@@H](N)C#C[C@@H](N)F
product: C[C@H]1N/C1=C/[C@@H](N)F
barrier: 378 ± 3 kJ/mol
reaction energy: 13 ± 2 kJ/mol

---

reactant: S=C1SSCCC12CN2
product: C1CC2=C(SCN2)SS1
barrier: 161 ± 3 kJ/mol
reaction energy: -63 ± 3 kJ/mol

reactant: S=C1SSCCC12CN2
product: N=CC1=C(S)SSCC1
barrier: 215 ± 9 kJ/mol
reaction energy: -49 ± 3 kJ/mol

reactant: S=C1SSCCC12CN2
product: S=CCC1(C(=S)S)CN1
barrier: 239 ± 3 kJ/mol
reaction energy: 94 ± 3 kJ/mol

reactant: S=C1SSCCC12CN2
product: S[C@@]12SSCC[C@@]13CN32
barrier: 245 ± 3 kJ/mol
reaction energy: 99 ± 3 kJ/mol

reactant: S=C1SSCCC12CN2
product: C=CC1(C(=S)S[S-])C[NH2+]1
barrier: 281 ± 3 kJ/mol
reaction energy: 133 ± 3 kJ/mol

---

reactant: CNC1CNC1
product: C/N=C/CNC
barrier: 372 ± 2 kJ/mol
reaction energy: -41 ± 2 kJ/mol

reactant: CNC1CNC1
product: CN=C1CNC1.[H][H]
barrier: 437 ± 2 kJ/mol
reaction energy: 116 ± 2 kJ/mol

---

reactant: COC(=O)C(C)(Cl)CS
product: CO[C@@]1(O)SC[C@@]1(C)Cl
barrier: 196 ± 3 kJ/mol
reaction energy: 86 ± 3 kJ/mol

reactant: COC(=O)C(C)(Cl)CS
product: CC1(Cl)CSC1=O.CO
barrier: 202 ± 3 kJ/mol
reaction energy: 97 ± 3 kJ/mol

reactant: COC(=O)C(C)(Cl)CS
product: C=S.CO/C(O)=C(/C)Cl
barrier: 230 ± 3 kJ/mol
reaction energy: 239 ± 3 kJ/mol

reactant: COC(=O)C(C)(Cl)CS
product: COC(=O)/C(C)=C\S.Cl
barrier: 263 ± 3 kJ/mol
reaction energy: 55 ± 3 kJ/mol

reactant: COC(=O)C(C)(Cl)CS
product: COC(C)(CS)C(=O)Cl
barrier: 340 ± 3 kJ/mol
reaction energy: 62 ± 3 kJ/mol

reactant: COC(=O)C(C)(Cl)CS
product: C=S.COC(=O)C(C)Cl
barrier: 359 ± 3 kJ/mol
reaction energy: 124 ± 3 kJ/mol

reactant: COC(=O)C(C)(Cl)CS
product: C=O.CC(Cl)([C]O)CS
barrier: 459 ± 3 kJ/mol
reaction energy: 343 ± 3 kJ/mol

---

reactant: C#CC1=CCN1.C[Si]1(F)C=N1
product: C#CC1=NC[C@@H]1[C@H]1N[Si@]1(C)F
barrier: 64 ± 3 kJ/mol
reaction energy: -149 ± 3 kJ/mol

reactant: C#CC1=CCN1.C[Si]1(F)C=N1
product: C[Si@@]1(F)N=CC=C=C2NC[C@H]21
barrier: 69 ± 3 kJ/mol
reaction energy: -277 ± 3 kJ/mol

reactant: C#CC1=CCN1.C[Si]1(F)C=N1
product: C[Si@@]1(F)[C@H]2[C@H]3CNC3=C=CN21
barrier: 83 ± 3 kJ/mol
reaction energy: -115 ± 4 kJ/mol

reactant: C#CC1=CCN1.C[Si]1(F)C=N1
product: C[Si@@]1(F)[C@H]2C=C=C3NC[C@@H]3N21
barrier: 97 ± 3 kJ/mol
reaction energy: -116 ± 4 kJ/mol

reactant: C#CC1=CCN1.C[Si]1(F)C=N1
product: C[Si@@]1(F)[C@@H]2C=C=C3NC[C@@H]3N21
barrier: 105 ± 3 kJ/mol
reaction energy: -119 ± 3 kJ/mol

reactant: C#CC1=CCN1.C[Si]1(F)C=N1
product: C#CC1=CCN1C/N=[Si](\C)F
barrier: 221 ± 4 kJ/mol
reaction energy: -90 ± 3 kJ/mol

---

reactant: C/N=c1/[nH]c(O)co1
product: CNc1nc(O)co1
barrier: 203 ± 2 kJ/mol
reaction energy: -67 ± 2 kJ/mol

reactant: C/N=c1/[nH]c(O)co1
product: C/N=C1/NC(=O)CO1
barrier: 225 ± 2 kJ/mol
reaction energy: -119 ± 2 kJ/mol

reactant: C/N=c1/[nH]c(O)co1
product: C/N=C(/N)OC=C=O
barrier: 249 ± 2 kJ/mol
reaction energy: 76 ± 2 kJ/mol

reactant: C/N=c1/[nH]c(O)co1
product: CN=C=NC(O)C=O
barrier: 298 ± 2 kJ/mol
reaction energy: 26 ± 2 kJ/mol

---

reactant: CN1NC=C1C[SiH3]
product: C/N=C(/C=N)C[SiH3]
barrier: 105 ± 2 kJ/mol
reaction energy: -170 ± 2 kJ/mol

reactant: CN1NC=C1C[SiH3]
product: C[N+]1=NC[C-]1C[SiH3]
barrier: 180 ± 2 kJ/mol
reaction energy: 62 ± 2 kJ/mol

reactant: CN1NC=C1C[SiH3]
product: CN1N[C]C1C[SiH3]
barrier: 248 ± 2 kJ/mol
reaction energy: 141 ± 2 kJ/mol